Lowest calculated barriers found (gas phase, no zero-point energy; relative to the pair in contact; products in contact; closed-shell steps only; machine-learned potential)

C=[O+]C.CC(C)(C)CC(=O)O

| product | barrier (kJ/mol) | reaction energy (kJ/mol) |
|---|---|---|
| COC[OH+]C(=O)CC(C)(C)C | 2 ± 2 | -1 ± 2 |

C=[O+]C.CC(C)CC(=O)O

| product | barrier (kJ/mol) | reaction energy (kJ/mol) |
|---|---|---|
| COC[OH+]C(=O)CC(C)C | 2 ± 2 | -1 ± 2 |
| C.CC(C)CC#[O+].O=CO | 293 ± 2 | -73 ± 2 |

C=[O+]C.O=C(O)CC1CO1

| product | barrier (kJ/mol) | reaction energy (kJ/mol) |
|---|---|---|
| C=O.C[O+]1CC1CC(=O)O | 225 ± 2 | 14 ± 2 |
| C=O.COC(=[OH+])CC1CO1 | 267 ± 2 | 45 ± 2 |

C=[O+]C.CCCC(=O)O

| product | barrier (kJ/mol) | reaction energy (kJ/mol) |
|---|---|---|
| C=O.CCCC(=[OH+])OC | 41 ± 2 | -44 ± 2 |

C#CCCC(=O)O.O=N[O-]

| product | barrier (kJ/mol) | reaction energy (kJ/mol) |
|---|---|---|
| O=NO/C=[C-]\CCC(=O)O | 124 ± 3 | 122 ± 3 |
| C#CCCON=O.O=[C-]O | 287 ± 3 | 220 ± 3 |

CP(C)CC(=O)O.O=N[O-]

| product | barrier (kJ/mol) | reaction energy (kJ/mol) |
|---|---|---|
| C=C([O-])O.CP(C)ON=O | 168 ± 3 | 130 ± 3 |
| CP(C)CON=O.O=[C-]O | 282 ± 3 | 249 ± 3 |

CC(=O)NCC(=O)O.O=N[O-]

| product | barrier (kJ/mol) | reaction energy (kJ/mol) |
|---|---|---|
| CC(=N)[O-].O=NOCC(=O)O | 387 ± 3 | 171 ± 3 |

O=C(O)COC(F)(F)F.O=[N+]=O

| product | barrier (kJ/mol) | reaction energy (kJ/mol) |
|---|---|---|
| O=[N+]([O-])O.[O+]#CCOC(F)(F)F | 78 ± 4 | 27 ± 4 |
| N#[O+].O=C(O)C[O+]([O-])C(F)(F)F | 166 ± 4 | 135 ± 4 |
| O=[N+](O)O/C(O)=C/OC(F)(F)F | 177 ± 4 | 118 ± 4 |